Substituent effects on [R]C=CC=C with formonitrile oxide ([3+2] cycloaddition), calculated (gas phase, electronic energies; relative to separate molecules; lowest routes found; machine-learned potential, ±2 kJ/mol)

R = formyl: C#[N+][O-].C=C/C=C\C=O → O=C/C=C\C1CC=NO1

| R | barrier (kJ/mol) | reaction energy (kJ/mol) |
|---|---|---|
| chloro | 57 | -174 |
| H | 51 | -177 |
| fluoro | 50 | -175 |
| dimethylamino | 40 | -181 |
| formyl | 47 | -176 |
| methyl | 61 | -176 |